Easiest reactions found, calculated (gas phase, no zero-point energy; reactants and products apart; closed-shell steps only)

# CS[C@@](F)(Br)CO[C@H](N)N=O

| product | barrier (eV) | reaction energy (eV) |
|---|---|---|
| CSC(F)(Br)C=O.N/C=N/O | 1.72 ± 0.03 | -0.30 ± 0.03 |
| CSC(F)(Br)COC=N.N=O | 1.94 ± 0.03 | 0.70 ± 0.03 |
| CS/C(Br)=C\OC(N)N=O.F | 2.32 ± 0.03 | 0.51 ± 0.03 |
| CS[C@@](F)(CBr)O[C@H](N)N=O | 2.58 ± 0.04 | -0.29 ± 0.03 |
| CSC(F)(Br)CO.N=CN=O | 2.77 ± 0.04 | 0.76 ± 0.03 |
| CSC(F)(Br)CN.O=CN=O | 3.13 ± 0.03 | 0.51 ± 0.09 |
| CSC(F)(Br)CO/C(N)=N/O | 3.17 ± 0.03 | -1.20 ± 0.03 |

# NCS/C=C\O.SNN1[C@@H]2C[C@@H]21

| product | barrier (eV) | reaction energy (eV) |
|---|---|---|
| O/C=C\SCN[C@@H]1C[C@@H]1NNS | 2.05 ± 0.09 | -2.12 ± 0.04 |

# CC(=O)C#CCN

| product | barrier (eV) | reaction energy (eV) |
|---|---|---|
| CC(=O)C1=[C-]C[NH2+]1 | 2.58 ± 0.02 | 2.46 ± 0.02 |
| CC(O)=C=C=CN | 2.59 ± 0.02 | 0.56 ± 0.02 |
| CC([O-])=C=CC=[NH2+] | 2.66 ± 0.02 | 0.92 ± 0.02 |
| C=C(O)C#CCN | 3.03 ± 0.02 | 0.44 ± 0.02 |
| CC1(O)C#CCN1 | 4.08 ± 0.02 | 2.60 ± 0.02 |
| C.NC=C=C=C=O | 4.10 ± 0.02 | 1.30 ± 0.02 |

# B[C@@H]1CC[C@@H]1C.N[C@@]1(Cl)O[C@H]1O

| product | barrier (eV) | reaction energy (eV) |
|---|---|---|
| C[C@H]1CC[C@H]1[BH2-]OC(=[NH2+])[C@H](O)Cl | 1.14 ± 0.04 | -2.20 ± 0.04 |
| B[C@@H]1C[C@@](N)(Cl)[C@H](O)OC[C@@H]1C | 3.60 ± 0.04 | -1.97 ± 0.04 |

# C/N=N/[C@@H]1O[C@@H](S)C=CS1

| product | barrier (eV) | reaction energy (eV) |
|---|---|---|
| C/N=N/C=O.S=C/C=C\S | 1.48 ± 0.03 | 0.80 ± 0.03 |
| C/N=N/C(O)S/C=C\C=S | 1.92 ± 0.03 | 0.15 ± 0.03 |
| CN1[N-][C@@H]2O[C@@H](S)[C@H]1C=[S+]2 | 2.30 ± 0.09 | 0.84 ± 0.03 |
| C/N=N/[C@@H]1O[C@H]2S[C@H]2CS1 | 2.59 ± 0.03 | 0.03 ± 0.03 |
| C=N/N=C/S/C=C\C(O)S | 3.55 ± 0.03 | 0.26 ± 0.03 |

# CC#Cc1ccncc1

| product | barrier (eV) | reaction energy (eV) |
|---|---|---|
| C=C=C=C1C=CN=CC1 | 3.63 ± 0.03 | 1.73 ± 0.03 |

# C#CN(C=O)SC

| product | barrier (eV) | reaction energy (eV) |
|---|---|---|
| C=C=NC=O.C=S | 1.74 ± 0.02 | 0.43 ± 0.02 |
| C#C/N=C/O.C=S | 1.97 ± 0.02 | 0.94 ± 0.02 |
| C=C=NSC.[C-]#[O+] | 2.07 ± 0.02 | -0.35 ± 0.02 |
| C#CNC=O.C=S | 3.08 ± 0.02 | 0.69 ± 0.02 |

# COC/C=C/C(C)=[O+]\C(C)=O

| product | barrier (eV) | reaction energy (eV) |
|---|---|---|
| COCC=C=C(C)OC(C)=[OH+] | 1.42 ± 0.02 | 0.44 ± 0.02 |